Lowest calculated barriers found (gas phase, no zero-point energy; relative to the pair in contact; products in contact; closed-shell steps only; machine-learned potential)

**C#CC(F)(F)F.[CH2-]C#N**

| product | barrier (eV) | reaction energy (eV) | kind |
|---|---|---|---|
| CC#N.[C-]#CC(F)(F)F | 0.05 ± 0.03 | -0.65 ± 0.03 | hydrogen transfer between molecules |
| N#CC/C=[C-]\C(F)(F)F | 0.56 ± 0.03 | -1.34 ± 0.03 | addition |

**C#COC.[CH2-]C#N**

| product | barrier (eV) | reaction energy (eV) | kind |
|---|---|---|---|
| C#C[O-].CCC#N | 0.34 ± 0.02 | -2.43 ± 0.02 | substitution at carbon |
| CC#N.[C-]#COC | 0.48 ± 0.02 | 0.07 ± 0.02 | hydrogen transfer between molecules |
| [CH-]=C(CC#N)OC | 0.49 ± 0.02 | -0.96 ± 0.02 | addition |
| CO/[C-]=C/CC#N | 1.26 ± 0.02 | -1.08 ± 0.02 | addition |
| [CH-]=C(N=C=C)OC | 1.29 ± 0.02 | 0.34 ± 0.02 | addition |
| C=C([NH-])C#COC | 1.83 ± 0.02 | 0.23 ± 0.02 | addition |

**C#CCC(C)=O.[CH2-]C#N**

| product | barrier (eV) | reaction energy (eV) | kind |
|---|---|---|---|
| C#CCC(=C)[O-].CC#N | 0.41 ± 0.03 | -0.51 ± 0.03 | hydrogen transfer between molecules |
| [CH-]=C(CC#N)CC(C)=O | 0.59 ± 0.03 | -0.47 ± 0.03 | addition |
| CC(=O)C/[C-]=C\CC#N | 0.64 ± 0.03 | -0.58 ± 0.03 | addition |
| C[C@H]1C=[C-][C@@H](CC#N)O1 | 3.41 ± 0.03 | -0.41 ± 0.03 |  |

**C#CC(C)=O.[CH2-]C#N**

| product | barrier (eV) | reaction energy (eV) | kind |
|---|---|---|---|
| CC#N.[C-]#CC(C)=O | 0.10 ± 0.02 | -0.53 ± 0.03 | hydrogen transfer between molecules |
| CC([O-])=C=CCC#N | 0.18 ± 0.02 | -1.27 ± 0.03 | addition |

**C#Cc1ccc(F)cc1.[CH2-]C#N**

| product | barrier (eV) | reaction energy (eV) | kind |
|---|---|---|---|
| CC#N.[C-]#Cc1ccc(F)cc1 | 0.20 ± 0.04 | -0.35 ± 0.04 | hydrogen transfer between molecules |
| N#CC/C=[C-]\c1ccc(F)cc1 | 0.51 ± 0.04 | -0.89 ± 0.04 | addition |
| [CH-]=C(CC#N)c1ccc(F)cc1 | 0.52 ± 0.04 | -0.57 ± 0.04 | addition |
| C#Cc1c[c-]c(F)cc1.CC#N | 0.59 ± 0.04 | 0.28 ± 0.04 | hydrogen transfer between molecules |
| C#Cc1[c-]cc(F)cc1.CC#N | 0.72 ± 0.04 | 0.45 ± 0.04 | hydrogen transfer between molecules |

**C#C[SiH3].[CH2-]C#N**

| product | barrier (eV) | reaction energy (eV) | kind |
|---|---|---|---|
| CC#N.[C-]#C[SiH3] | 0.13 ± 0.02 | -0.45 ± 0.02 | hydrogen transfer between molecules |

**C#Cc1ccc(F)cc1.O=P([O-])(O)O**

| product | barrier (eV) | reaction energy (eV) | kind |
|---|---|---|---|
| C#CC1=CC(P(=O)([O-])O)C(F)=CC1O | 3.85 ± 0.04 | 1.36 ± 0.04 |  |

**C#CC(C)C.O=P([O-])(O)O**

| product | barrier (eV) | reaction energy (eV) | kind |
|---|---|---|---|
| C=C=C(C)C.O=P([O-])(O)O | 1.22 ± 0.03 | -0.03 ± 0.03 |  |
| CC(C)=C=CO[PH]([O-])(O)O | 3.63 ± 0.03 | 2.77 ± 0.03 | addition |

**C#CC1CCC1.[F-]**

| product | barrier (eV) | reaction energy (eV) | kind |
|---|---|---|---|
| F.[C-]#CC1CCC1 | 0.58 ± 0.02 | -0.09 ± 0.02 | hydrogen transfer between molecules |
| [CH-]=C(F)C1CCC1 | 0.77 ± 0.02 | 0.64 ± 0.02 | addition |
| FC1CCC1.[C-]#C | 2.41 ± 0.02 | 1.24 ± 0.02 | substitution at carbon |
| C#CCC1CC1.[F-] | 2.55 ± 0.02 | 0.25 ± 0.02 |  |
| C#C[CH-]CCCF | 2.73 ± 0.09 | 0.48 ± 0.02 |  |
| C#CC([CH2-])C=C.F | 2.74 ± 0.02 | 1.68 ± 0.02 |  |

**C#Cc1ccc(F)cc1.[F-]**

| product | barrier (eV) | reaction energy (eV) | kind |
|---|---|---|---|
| F/C=[C-]\c1ccc(F)cc1 | 0.47 ± 0.03 | 0.23 ± 0.03 | addition |
| [CH-]=C(F)c1ccc(F)cc1 | 0.57 ± 0.03 | 0.28 ± 0.03 | addition |

**C#Cc1cccs1.[F-]**

| product | barrier (eV) | reaction energy (eV) | kind |
|---|---|---|---|
| F/C=[C-]\c1cccs1 | 0.48 ± 0.02 | 0.15 ± 0.02 | addition |
| [CH-]=C(F)c1cccs1 | 0.49 ± 0.02 | 0.31 ± 0.02 | addition |

**C#CCCl.[F-]**

| product | barrier (eV) | reaction energy (eV) | kind |
|---|---|---|---|
| [CH-]=C(F)CCl | 0.44 ± 0.02 | 0.40 ± 0.02 | addition |